Isomers, calculated energies in kcal/mol (gas phase, no zero-point energy; best shapes found; machine-learned potential, ±0.6 kcal/mol)

CC(=O)C(Cl)CNN < C[C@@]1(O)[C@@H](Cl)CN1N < C=C(O)C(Cl)CNN
0.0, 9.2, 9.7